Easiest reactions found, calculated (gas phase, no zero-point energy; products apart; ±0.6 kcal/mol)

C=C(CBr)ONO

| product | reaction energy (kcal/mol) | barrier (kcal/mol) |
|---|---|---|
| CC(=O)CBr.N=O | -12.5 | 27.5 |
| C=C(O)CBr.N=O | -2.5 | 45.9 |

CC#CCC(O)CCl

| product | reaction energy (kcal/mol) | barrier (kcal/mol) |
|---|---|---|
| C=C=CC.O=CCCl | +22.5 | 49.0 |
| CC#CCC(C)=O.Cl | +4.8 | 59.1 |
| C=C(O)CC#CC.Cl | +16.2 | 67.3 |
| CC#C/C=C/CCl.O | +13.7 | 70.5 |
| C/C=C1\CC(CCl)O1 | -3.5 | 81.6 |
| CC#CC.O=CCCl | +18.5 | 92.4 |
| CC#CCC=O.CCl | +18.3 | 94.6 |